Easiest reactions found, calculated (gas phase, no zero-point energy; reactants and products apart; machine-learned potential)

From C1OC2CN1C2.O=COC(=O)F
  O=CO[C@]1(F)OC[C@@H]2CN1CO2   Ea = 1.94 ± 0.04 eV, reaction energy -1.65 ± 0.04 eV
  O=C(F)O[C@H]1OC[C@@H]2CN1CO2   Ea = 2.09 ± 0.04 eV, reaction energy -1.85 ± 0.04 eV
  O=C(F)OC(O)C12CN(CO1)C2   Ea = 3.48 ± 0.04 eV, reaction energy -0.86 ± 0.04 eV  (addition)
From CNCSN=O
  C=NC.ON=S   Ea = 1.23 ± 0.02 eV, reaction energy 1.14 ± 0.02 eV
  CNCON=S   Ea = 1.38 ± 0.02 eV, reaction energy 0.34 ± 0.02 eV  ([1,3] shift of a group)
  CNC=S.N=O   Ea = 1.51 ± 0.02 eV, reaction energy 0.59 ± 0.02 eV
  CN1CSN1O   Ea = 2.60 ± 0.02 eV, reaction energy 1.20 ± 0.02 eV
From CC(C)OC(Br)CO
  Br.CC(C)O/C=C\O   Ea = 1.62 ± 0.03 eV, reaction energy 0.89 ± 0.03 eV  (loss of hydrogen bromide)
  Br.CC(C)O/C=C/O   Ea = 1.68 ± 0.03 eV, reaction energy 1.14 ± 0.03 eV  (loss of hydrogen bromide)
  Br.CC(C)OCC=O   Ea = 2.08 ± 0.03 eV, reaction energy 0.76 ± 0.03 eV  (loss of hydrogen bromide)
  C=CC.OCC(O)Br   Ea = 2.74 ± 0.02 eV, reaction energy 0.81 ± 0.02 eV  (loss of propene)
  CC(C)Br.O=CCO   Ea = 2.75 ± 0.03 eV, reaction energy 0.42 ± 0.02 eV
  C=C(Br)OC(C)C.O   Ea = 3.46 ± 0.02 eV, reaction energy 0.68 ± 0.02 eV  (loss of water)
  CC(C)OCC(O)Br   Ea = 4.26 ± 0.02 eV, reaction energy 0.08 ± 0.02 eV
  C=O.CC(C)OCBr   Ea = 4.66 ± 0.02 eV, reaction energy 1.04 ± 0.02 eV  (loss of formaldehyde)